Calculated reaction path (electronic energies, gas phase; machine-learned potential, ±2 kJ/mol)

B1NB[C@@H]2NC[C@@H]2S1 → B1C=CSBN1.C=N (retro-[2+2] cycloaddition)

Reactant (Å):
B -0.006 0.738 -2.099
N -0.557 -0.550 -1.808
B -0.284 -1.354 -0.677
C 0.540 -0.792 0.541
N -0.468 -0.626 1.664
C -0.446 0.849 1.436
C 0.828 0.723 0.586
S 0.957 1.691 -0.939
H -0.159 1.224 -3.173
H -1.110 -0.964 -2.540
H -0.705 -2.466 -0.633
H 1.386 -1.432 0.795
H -0.020 -0.838 2.548
H -0.386 1.459 2.335
H -1.311 1.153 0.849
H 1.719 0.949 1.169

Transition state (Å), 212 kJ/mol above it:
B -0.256 0.750 -1.945
N -0.587 -0.607 -1.636
B -0.042 -1.396 -0.599
C 0.721 -0.691 0.605
N -0.384 -0.379 1.495
C -0.649 0.948 1.563
C 1.367 0.654 0.339
S 1.010 1.625 -1.053
H -0.745 1.313 -2.871
H -1.209 -1.066 -2.282
H -0.259 -2.569 -0.572
H 1.404 -1.363 1.126
H -0.777 -1.049 2.134
H -1.250 1.261 2.411
H -0.754 1.540 0.662
H 2.387 0.798 0.676

Product (Å), at -12 kJ/mol:
B -0.430 0.416 -1.737
N -0.590 -0.915 -1.287
B 0.289 -1.630 -0.419
C 1.563 -0.943 0.083
N -1.157 0.173 2.075
C -1.058 1.351 1.608
C 1.903 0.324 -0.233
S 0.984 1.402 -1.244
H -1.220 0.945 -2.448
H -1.409 -1.401 -1.616
H 0.005 -2.750 -0.126
H 2.252 -1.467 0.736
H -1.984 -0.288 1.699
H -1.764 1.796 0.906
H -0.217 1.966 1.912
H 2.807 0.787 0.143

Changing bonds at start, saddle and product (Å; atoms numbered as listed): C4-N5 1.52, 1.45, 3.55; C6-C7 1.54, 2.38, 3.64